Easiest reactions found, calculated (gas phase, no zero-point energy; products apart; closed-shell steps only)

# CN[C@]1(C)CC[C@H]1O

| product | barrier (kcal/mol) | reaction energy (kcal/mol) |
|---|---|---|
| CCC(C)(C=O)NC | 76.6 ± 0.6 | -11.4 ± 0.6 |
| CNC1(C)C=CC1.O | 77.4 ± 0.6 | 19.2 ± 0.6 |
| CNC(C)CCC=O | 77.6 ± 0.6 | -9.8 ± 0.6 |
| C=CC(O)[C-](C)[NH2+]C | 92.8 ± 2.1 | 54.6 ± 0.6 |